Calculated reaction energies (gas phase, no zero-point energy; reactants and products apart; closed-shell steps only; from a machine-learned potential)

C[SiH2]OC1=C(F)CC1

| product | reaction energy (kcal/mol) | kind |
|---|---|---|
| C=C(F)C(=C)O[SiH2]C | -9 ± 1 | ring opening |
| C/[SiH]=[O+]\[C-]1CCC1F | 47 ± 2 | [1,4] hydrogen shift |
| C[SiH]=O.FC1=CCC1 | 27 ± 1 |  |
| C[SiH3].O=C1CC=C1F | 43 ± 1 |  |

F[C@H]1C[C@@H]1N[SiH3]

| product | reaction energy (kcal/mol) | kind |
|---|---|---|
| N=CC(F)C[SiH3] | -2 ± 1 |  |
| C=CC(F)N[SiH3] | -15 ± 1 |  |
| FCC/C=N/[SiH3] | -12 ± 1 |  |
| F/C=C/CN[SiH3] | -7 ± 1 |  |
| FC/C=C/N[SiH3] | -14 ± 1 |  |
| FC1C=C1.N[SiH3] | 34 ± 1 |  |
| F.[SiH3]NC1C=C1 | 35 ± 1 | loss of hydrogen fluoride |

FC1(C#CBr)OCS1

| product | reaction energy (kcal/mol) | kind |
|---|---|---|
| C=S.O=C(F)C#CBr | -1 ± 1 | retro-[2+2] cycloaddition |
| C=O.FC(=S)C#CBr | 10 ± 1 | retro-[2+2] cycloaddition |
| FC(=C=CBr)OC=S | -9 ± 1 |  |
| FC(Br)=C=C1OCS1 | -2 ± 1 | [1,3] shift of a group |
| FC1=C=C(Br)OCS1 | 2 ± 1 | [1,3] shift of a group |

CS/C=C(/C)Br.O=c1o[nH]cc1F

| product | reaction energy (kcal/mol) | kind |
|---|---|---|
| CS[C@H]([C@H](C)Br)[C@@]1(F)C=NOC1=O | -28 ± 1 | addition |

CC(CSN(C)C)ON

| product | reaction energy (kcal/mol) | kind |
|---|---|---|
| C=C(C)ON.CN(C)S | 22 ± 1 |  |

C=CC(Br)CS.CC1=COC1=S

| product | reaction energy (kcal/mol) | kind |
|---|---|---|
| CC1(C/C=C(\Br)CS)COC1=S | -40 ± 1 | addition |
| CC1(C/C=C(/Br)CS)COC1=S | -38 ± 1 | addition |
| C=C[C@H](Br)CS[C@H]1OC(S)=C1C | -16 ± 1 | addition |